Calculated barriers (electronic energies, gas phase; relative to separate molecules; machine-learned potential, ±0.5 kcal/mol)

# CC1(F)CSC1.FC1=C2CC12Br
→ CC(F)(/C=C1/CC(Br)=C1F)CS: Ea = 31 kcal/mol
→ C[C@]1(F)CS[C@@]2(CC(Br)=C2F)C1: Ea = 32 kcal/mol
→ C[C@]1(F)CS[C@H]1[C@]1(F)[C@H]2C[C@]21Br: Ea = 69 kcal/mol  (addition)

---

# C/C=N\C(/C=N/C)OCS
→ CC1N=C(OCS)CN1C: Ea = 44 kcal/mol

---

# C=NCC(C)(F)Br
→ Br.C=NCC(=C)F: Ea = 49 kcal/mol  (loss of hydrogen bromide)
→ Br.C=N/C=C(\C)F: Ea = 51 kcal/mol  (loss of hydrogen bromide)
→ C=N/C=C(\C)Br.F: Ea = 64 kcal/mol  (loss of hydrogen fluoride)
→ C=NCC(=C)Br.F: Ea = 65 kcal/mol  (loss of hydrogen fluoride)
→ C=N[C@H](Br)[C@@H](C)F: Ea = 67 kcal/mol
→ C=NC(C)(F)CBr: Ea = 67 kcal/mol
→ C=C(F)Br.C=NC: Ea = 69 kcal/mol